Isomers, calculated energies in kJ/mol (gas phase, electronic energies; best shapes found)

| isomer | energy |
|---|---|
| Nc1nc(=O)[nH]cc1Cc1ccccc1 | 0 |
| Nc1[nH]c(=O)ncc1Cc1ccccc1 | 31 ± 4 |
| N=C1N=C([O-])[NH+]=CC1Cc1ccccc1 | 175 ± 4 |

| isomer | energy |
|---|---|
| C=C[C@H]1COC[C@](C)(F)O1 | 0 |
| C=C/C=C/OCC(C)(O)F | 24 ± 3 |
| C=CC(=C)OC(C)(F)CO | 35 ± 3 |
| C=CC(F)COCC(C)=O | 43 ± 3 |
| C=C=CCOCC(C)(O)F | 92 ± 3 |
| C=CC(O)CO/C=C(/C)F | 97 ± 3 |

| isomer | energy |
|---|---|
| C=CC1C=C(C)CCC1 | 0 |
| C=C1CCC=CC1CC | 4 ± 2 |
| CC1=CC(C)C=CCC1 | 15 ± 2 |
| C=C1CCC[C@H]2[C@H](C)[C@@H]12 | 30 ± 2 |
| C[C@]12[C@@H]3[C@H]1CCC[C@@]32C | 92 ± 2 |

| isomer | energy |
|---|---|
| O=c1nc2c(c[nH]1)CCCN2 | 0 |
| CC1Cc2c[nH]c(=O)nc2N1 | 12 ± 3 |
| C=CCc1cnc(O)nc1N | 57 ± 3 |
| C=CCc1c[nH]c(=O)nc1N | 62 ± 3 |
| C=CCc1c[nH]c(=O)[nH]c1=N | 66 ± 3 |
| C=C/C=C1/CNC(=O)N=C1N | 124 ± 3 |